Calculated reactions, lowest barriers found (electronic energies, gas phase; products apart, ions in contact; closed-shell steps only)

From CCC(N)SN

| product | reaction energy (kcal/mol) | barrier (kcal/mol) | kind |
|---|---|---|---|
| CCC=N.NS | 22 ± 1 | 48 ± 1 |  |
| C/C=C\N.NS | 24 ± 1 | 54 ± 1 |  |
| CCC=[NH2+].N[S-] | 55 ± 2 | 59 ± 2 | dissociation |
| CCC(N)=S.N | -8 ± 1 | 63 ± 1 | loss of ammonia |
| C/C=C/N.[NH3+][S-] | 39 ± 1 | 76 ± 1 |  |
| C/C=C/SN.N | 17 ± 1 | 76 ± 1 | loss of ammonia |
| CC.N=CSN | 16 ± 1 | 106 ± 1 | loss of ethane |

* * *

From C=C(C1=C[C@@H]1C)[C@@H](C)O

| product | reaction energy (kcal/mol) | barrier (kcal/mol) | kind |
|---|---|---|---|
| C=C=C1CC1C.CC=O | 15 ± 1 | 54 ± 1 | loss of acetaldehyde |
| CC(=O)[C@@H](C)C1=C[C@@H]1C | -11 ± 1 | 66 ± 1 |  |
| CC1=CC/1=C(/C)C(C)O | 4 ± 1 | 67 ± 1 | [1,5] hydrogen shift |
| C[C@H]1C=C1[C@@]1(C)O[C@@H]1C | 11 ± 1 | 71 ± 1 |  |
| CC1=CC/1=C(\C)C(C)O | 4 ± 1 | 89 ± 1 | [1,5] hydrogen shift |
| CCC(=C1C=C1)C(C)O | 11 ± 1 | 91 ± 1 | [1,5] shift of a group |

* * *

From CC1(C)/C(=N/CON)C1Cl

| product | reaction energy (kcal/mol) | barrier (kcal/mol) | kind |
|---|---|---|---|
| CC1(C)/C(=N/C=O)C1Cl.N | -36 ± 1 | 60 ± 2 | loss of ammonia |
| CC(C)(CCl)C1=NCON1 | -44 ± 1 | 61 ± 1 |  |